Calculated reaction energies (gas phase, electronic energies; reactants and products apart; closed-shell steps only; from a machine-learned potential)

# S=C=C(N=S)C1=CC1

| product | reaction energy (kJ/mol) | kind |
|---|---|---|
| [S+]#CC1=C2CC2S[N-]1 | 23 ± 9 | ring closure (ring of 5) |

# B/C=C/ON(C=O)C(C)=N

| product | reaction energy (kJ/mol) | kind |
|---|---|---|
| BC(C=O)O/C=N/C(C)=N | -97 ± 3 | [3,3] sigmatropic shift |
| BC=C=O.C/C(N)=N/C=O | -191 ± 3 |  |
| BC=C=O.CC(=N)/N=C/O | -137 ± 3 |  |
| B/C=C/O/N=C/O.C=C=N | 155 ± 3 |  |
| BCC1N=C(C)N(C=O)O1 | -47 ± 3 |  |

# C=NCNC(=C)C

| product | reaction energy (kJ/mol) | kind |
|---|---|---|
| C=NCCC(C)=N | -28 ± 2 | [3,3] sigmatropic shift |
| CC1=NCNCC1 | -83 ± 2 |  |
| CC1=NCN(C)C1 | -57 ± 2 |  |

# O=C(F)OOP.O=C=C1C2=CC12

| product | reaction energy (kJ/mol) | kind |
|---|---|---|
| O=C=C1C=CC1POOC(=O)F | -345 ± 4 |  |
| O=C1C2=C3[C@@H]2[C@H]3O[C@]1(F)OOP | 55 ± 4 | [4+2] cycloaddition |

# CCNP(C)O

| product | reaction energy (kJ/mol) | kind |
|---|---|---|
| CC[NH2+]P(C)[O-] | 65 ± 2 | [1,3] hydrogen shift |
| CC/N=P/C.O | 164 ± 2 | loss of water |
| C.CCNP=O | 3 ± 2 | loss of methane |
| CC/N=P\C.O | 165 ± 2 | loss of water |
| C=PO.CCN | 157 ± 2 |  |
| C=PNCC.O | 153 ± 2 | loss of water |
| C=C.CP(N)O | 79 ± 2 | loss of ethylene |

# F/C=C1\NCCSO1

| product | reaction energy (kJ/mol) | kind |
|---|---|---|
| O=S1CCN/C1=C\F | -7 ± 2 | [1,2] shift of a group |
| [O-]/C(=C/F)[NH2+]CC=S | 80 ± 2 |  |
| C=CN/C(=C\F)OS | 74 ± 2 |  |

# C[C@@H](C(=N)N)[C@H](S)OC#N

| product | reaction energy (kJ/mol) | kind |
|---|---|---|
| C[C@@H](C(N)=[NH2+])[C@H]([S-])OC#N | 22 ± 3 | [1,5] hydrogen shift |
| CC(C=S)C(=N)N.N=C=O | -28 ± 3 | loss of isocyanic acid |

# CNC1(C)CC=NO1

| product | reaction energy (kJ/mol) | kind |
|---|---|---|
| C/N=C(\C)CCN=O | 107 ± 2 |  |
| C/N=C(/C)C/C=N\O | 49 ± 2 |  |
| CNC1(C)C[C]NO1 | 147 ± 2 | [1,2] hydrogen shift |

# OCSC#CS.S/C(=C/Cl)[C-]1C2O[S+]12

| product | reaction energy (kJ/mol) | kind |
|---|---|---|
| OCSC(=C=S)C1(/C(S)=C\Cl)COS1 | -123 ± 4 |  |
| OCS/C(=C\S)C(Cl)/C([S-])=C1/C2O[S+]12 | -184 ± 4 | addition |
| OCSC1=C(S)[C@@H](Cl)C(S)=C2SO[C@H]12 | -215 ± 4 |  |

# CN1NCC(S)/C1=C/N

| product | reaction energy (kJ/mol) | kind |
|---|---|---|
| CN1NC[C@@H]2S[C@@]21CN | -17 ± 3 |  |
| C/N=C1\[C@@H](S)CN[C@@H]1N | -91 ± 3 | [1,3] shift of a group |

# CNN(C)C(O)NO

| product | reaction energy (kJ/mol) | kind |
|---|---|---|
| CNN(C)/C=N/O.O | 13 ± 2 | loss of water |
| CNN(C)C(=N)O.O | -166 ± 2 | loss of water |

# FC1=C2SC2C1

| product | reaction energy (kJ/mol) | kind |
|---|---|---|
| F[C@@]12C[C@H]1C2=S | -125 ± 2 | [1,3] shift of a group |
| C=C(F)C1=CS1 | -119 ± 2 | ring opening |
| FC1=C2[SH+]C2[CH-]1 | 92 ± 2 | hydrogen shift |